Calculated start, saddle point and product (gas phase, no zero-point energy; ±0.6 kcal/mol)

CCC(/N=C/N)C(C)=S → CCC1=N[C@@H](N)S[C@H]1C

Start (Å)
C -1.1 -1.7 -1.2
C -0.5 -1.4 0.2
C 0.2 -0.0 0.2
N -0.7 1.0 -0.2
C -0.4 1.8 -1.1
N -1.2 2.8 -1.5
C 0.9 0.2 1.5
C 1.8 -0.9 2.0
S 0.7 1.6 2.4
H -1.5 -2.7 -1.2
H -0.3 -1.7 -2.0
H -1.8 -1.0 -1.5
H 0.2 -2.2 0.4
H -1.3 -1.4 0.9
H 1.1 -0.1 -0.5
H 0.6 1.8 -1.5
H -0.7 3.6 -1.9
H -2.0 3.0 -0.9
H 2.4 -1.3 1.2
H 2.4 -0.5 2.8
H 1.2 -1.7 2.5

Saddle point (Å), 38 kcal/mol above the start
C -0.7 -1.8 -1.6
C -0.4 -1.6 -0.1
C -0.1 -0.1 0.2
N -0.9 0.8 -0.3
C -0.6 2.0 -0.6
N -1.5 2.9 -0.8
C 1.0 0.2 1.1
C 1.6 -0.9 2.0
S 1.3 1.8 1.6
H -1.0 -2.8 -1.8
H 0.3 -1.6 -2.2
H -1.4 -1.1 -2.0
H 0.3 -2.3 0.2
H -1.3 -1.8 0.4
H 1.3 0.0 -0.1
H 0.4 2.2 -0.9
H -1.2 3.9 -0.9
H -2.4 2.8 -0.4
H 1.8 -1.8 1.5
H 2.5 -0.5 2.4
H 0.9 -1.1 2.8

Product (Å), -14 kcal/mol from the start
C -1.0 -1.9 -1.8
C -0.1 -1.7 -0.6
C 0.2 -0.2 -0.3
N -0.4 0.7 -0.9
C -0.0 2.0 -0.5
N -1.2 2.8 -0.1
C 1.2 0.1 0.8
C 0.9 -0.6 2.2
S 1.3 1.9 0.9
H -1.2 -2.9 -1.9
H -0.5 -1.5 -2.7
H -1.9 -1.4 -1.7
H 0.8 -2.2 -0.7
H -0.6 -2.1 0.3
H 2.2 -0.3 0.5
H 0.5 2.5 -1.3
H -0.9 3.8 0.0
H -1.6 2.5 0.7
H 0.9 -1.7 2.1
H 1.6 -0.2 2.9
H -0.1 -0.3 2.5

Bond lengths, start to saddle to product (Å; atoms in order): C3–H15 1.11, 1.45, 2.13; C5–S9 3.57, 2.91, 1.87; C7–H15 2.09, 1.28, 1.09